Lowest calculated barriers found (electronic energies, gas phase; reactants and products apart)

# C=NCCC.S

| product | barrier (kcal/mol) | reaction energy (kcal/mol) | kind |
|---|---|---|---|
| CCCNCS | 23.4 ± 0.4 | -16.7 ± 0.4 | addition |
| CCC/N=C\S.[H][H] | 80.7 ± 0.4 | 9.7 ± 0.4 |  |

# C/N=C/c1ccc(C(F)(F)F)cc1.S

| product | barrier (kcal/mol) | reaction energy (kcal/mol) | kind |
|---|---|---|---|
| CN/C=C1/C=CC(C(F)(F)F)=CC1S | 22.6 ± 1.0 | 9.9 ± 1.0 | addition |
| C/N=C/C1=CC=C(C(F)(F)F)C(S)C1 | 59.7 ± 1.0 | 10.0 ± 1.0 | addition |
| C/N=C/C1=CC=C(C(F)(F)F)CC1S | 61.9 ± 2.2 | 8.7 ± 1.0 | addition |
| C/N=C/[C@@H]1C=CC(C(F)(F)F)=C[C@H]1S | 64.7 ± 1.0 | 16.4 ± 1.0 | addition |

# BO.C/N=C\N

| product | barrier (kcal/mol) | reaction energy (kcal/mol) | kind |
|---|---|---|---|
| BOC(N)NC | 19.9 ± 0.4 | -6.8 ± 0.4 | addition |
| C/N=C\O[BH2-][NH3+] | 45.5 ± 0.4 | -14.2 ± 0.4 |  |

# BO.C/N=C/C(F)(F)F

| product | barrier (kcal/mol) | reaction energy (kcal/mol) | kind |
|---|---|---|---|
| CN(BO)CC(F)(F)F | 17.9 ± 0.6 | -59.9 ± 0.6 | addition |
| BN(C)C(O)C(F)(F)F | 24.3 ± 0.6 | -14.2 ± 0.6 |  |
| BOC(NC)C(F)(F)F | 40.1 ± 0.6 | -15.0 ± 0.6 | addition |
| OBC/N=C/C(F)(F)F.[H][H] | 44.1 ± 0.6 | 0.5 ± 0.6 |  |
| C/N=C/C(F)F.OBF | 67.1 ± 0.7 | -45.5 ± 0.6 |  |